Calculated reaction energies (electronic energies, gas phase; reactants and products apart; closed-shell steps only)

Reactant: CCC(C)(C)CCN=N
Product: CCC(C)(C)CC=[N+]=[N-].[H][H]
Reaction energy: 122 ± 3 kJ/mol

Reactant: CCC(C)(C)CCN=N
Product: CCC(C)(C)C/C=N/N
Reaction energy: -23 ± 3 kJ/mol

Reactant: CCC(C)(C)CCN=N
Product: C=C.CCC(C)C.N#N
Reaction energy: -115 ± 3 kJ/mol

* * *

Reactant: CC=C1CCCCC1
Product: C=CCCC(=C)CC
Reaction energy: 94 ± 1 kJ/mol

Reactant: CC=C1CCCCC1
Product: CC[C@@]12CCC[C@@H]1C2
Reaction energy: 38 ± 1 kJ/mol

Reactant: CC=C1CCCCC1
Product: C=CC(=C)CCCC
Reaction energy: 79 ± 1 kJ/mol

Reactant: CC=C1CCCCC1
Product: CC[C@]12CC[C@H]1CC2
Reaction energy: 126 ± 1 kJ/mol

Reactant: CC=C1CCCCC1
Product: C[C@H]1[C@H]2CC[C@@H]1CC2
Reaction energy: -26 ± 1 kJ/mol

* * *

Reactant: CC(O)N(CCl)CON
Product: CC=O.NOCNCCl
Reaction energy: 61 ± 3 kJ/mol

Reactant: CC(O)N(CCl)CON
Product: C=CO.NOCNCCl
Reaction energy: 99 ± 3 kJ/mol

* * *

Reactant: CC(Cl)=C(O)O.OSC1=CN1
Product: C[C@@H](Cl)C(O)(O)[C@]1(SO)C=N1
Reaction energy: -237 ± 3 kJ/mol